Calculated start, saddle point and product (electronic energies, gas phase; ±0.6 kcal/mol)

C[C@H]1NC(=O)O[C@@H]1Cl → CC(C=O)NC(=O)Cl

Start (Å)
C 0.3 -1.6 -0.3
C 0.3 -0.1 -0.5
N -1.0 0.5 -0.6
C -1.4 1.0 0.6
O -2.5 1.3 1.0
O -0.3 1.0 1.5
C 0.9 0.6 0.7
Cl 1.8 2.1 0.2
H -0.3 -1.8 0.6
H -0.2 -2.1 -1.2
H 1.3 -2.0 -0.3
H 0.9 0.2 -1.4
H -1.7 0.2 -1.2
H 1.5 0.0 1.3

Saddle point (Å), 50.4 kcal/mol above the start
C 0.3 -1.8 -0.3
C 0.3 -0.3 -0.4
N -1.1 0.3 -0.4
C -1.3 1.3 0.4
O -2.1 2.0 0.8
O -0.1 0.7 1.7
C 0.7 0.3 1.0
Cl 0.7 2.6 -0.2
H -0.3 -2.2 0.5
H -0.1 -2.2 -1.3
H 1.3 -2.2 -0.2
H 0.9 0.1 -1.1
H -1.4 0.5 -1.4
H 1.8 0.1 1.3

Product (Å), 13.5 kcal/mol from the start
C 0.3 -1.6 -0.6
C 0.4 -0.2 -0.2
N -0.9 0.4 -0.3
C -1.2 1.8 -0.1
O -2.3 2.2 -0.0
O 0.2 0.2 2.2
C 0.9 -0.1 1.3
Cl 0.2 2.8 -0.2
H -0.4 -2.2 -0.0
H 0.0 -1.7 -1.7
H 1.3 -2.1 -0.5
H 1.1 0.4 -0.8
H -1.7 -0.2 -0.1
H 1.9 -0.4 1.4

Changing bonds at start, saddle and product (Å; atoms numbered as listed): C4-O6 1.38, 1.89, 3.18; C7-Cl8 1.79, 2.60, 3.35; C4-Cl8 3.37, 2.43, 1.78